Computed activation energies (gas phase, electronic energies; relative to separate molecules; closed-shell steps only; from a machine-learned potential)

reaction, barrier (kcal/mol)
C/C=C(\O)CC1CCO1 -> C=CC/C(O)=C/C.C=O | 70.2 ± 0.4
C/C=C(\O)CC1CCO1 -> CC1CCO1.CC=C=O | 96.0 ± 0.4
FC(F)C1=CN1.NCn1o[nH]ssc1=O -> N=C(C(F)F)[C@H]1O[C@@]12SSNON2CN | 21.6 ± 1.1
N#CC(COc1ccccc1)CC(=O)O -> N=C1OC(=O)CC1COc1ccccc1 | 66.2 ± 1.1
CSN(C(C)C)C(N)S -> CSN(C(C)C)C([NH3+])[S-] | 29.6 ± 0.6
CSN(C(C)C)C(N)S -> C=S.CC(C)NC(N)S | 56.3 ± 0.6
O=C=C=C(S)OCCO -> O=C=CC(=S)OCCO | 28.6 ± 0.6
O=C=C=C(S)OCCO -> O=C=C=C=S.OCCO | 39.8 ± 0.7
O=C=C=C(S)OCCO -> O=C=CC1(S)OCCO1 | 41.7 ± 0.6
O=C=C=C(S)OCCO -> C=CO.O=C=CC(=O)S | 43.3 ± 0.6
O=C=C=C(S)OCCO -> O=C=C(CCO)C(=O)S | 53.5 ± 0.6
O=C=C=C(S)OCCO -> O=CC#CS.O=CCO | 59.6 ± 0.6
O=C=C=C(S)OCCO -> C=CO.O=C=C=C(O)S | 69.4 ± 0.6
COC=C=C(C)CO -> C=O.CC#CCOC | 48.4 ± 0.3
COC=C=C(C)CO -> C#CC(C)CO.C=O | 53.4 ± 0.3
COC=C=C(C)CO -> C=C(C)/C(O)=C/OC | 72.3 ± 0.3
COC=C=C(C)CO -> COCC1=C(C)CO1 | 81.5 ± 0.5
COC=C=C(C)CO -> COC1C=C(C)CO1 | 81.6 ± 0.3
COC=C=C(C)CO -> CO/C=C1/CC1(C)O | 83.9 ± 2.1
COC=C=C(C)CO -> C=O.CC=C=COC | 92.7 ± 0.3
[SiH3]OCC1=C=CNCS1 -> C#CC(=S)CO[SiH3].C=N | 35.5 ± 0.7
[SiH3]OCC1=C=CNCS1 -> C=S.N=CC#CCO[SiH3] | 36.6 ± 0.7
[SiH3]OCC1=C=CNCS1 -> [SiH3]OCC=C=CNC=S | 47.7 ± 0.6
CC(C)(C)CCC#N -> CC(C)(C)CC1C=N1 | 88.2 ± 2.1
CC(C)(C)CCC#N -> CC(C)(C)CC=C=N | 92.2 ± 0.6
CC(C)(C)CCC#N -> CC1(C)CCC(=N)C1 | 95.4 ± 0.6
CC(C)(C)CCC#N -> C#N.C=CC(C)(C)C | 100.2 ± 0.6
CC(C)(C)CCC#N -> C=CC#N.CC(C)C | 102.8 ± 0.6
CC(C)(C)CCC#N -> CC(C)(C)C1CC1=N | 115.1 ± 0.6